Calculated reaction path (gas phase, electronic energies; ±2 kJ/mol)

CC1=C(C)C2=C(N1)N2 → CC1=C=C([NH-])[NH+]=C1C (ring opening)

Start (Å)
C 0.29 -0.86 -1.83
C -0.18 -0.49 -0.47
N -1.36 -1.01 0.04
C -1.44 -0.70 1.38
C -0.44 0.17 1.65
C 0.38 0.35 0.48
C 1.57 1.24 0.33
N -1.81 0.66 1.92
H 1.18 -0.29 -2.09
H -0.48 -0.66 -2.58
H 0.54 -1.92 -1.88
H -1.93 -1.68 -0.45
H 1.96 1.21 -0.68
H 1.31 2.27 0.56
H 2.37 0.94 1.01
H -2.01 0.49 2.90

Saddle point (Å), 14 kJ/mol above the start
C 0.29 -0.87 -1.82
C -0.17 -0.46 -0.46
N -1.34 -1.00 0.07
C -1.39 -0.58 1.36
C -0.34 0.20 1.71
C 0.39 0.39 0.47
C 1.63 1.21 0.31
N -2.08 0.50 1.89
H 1.19 -0.32 -2.09
H -0.48 -0.66 -2.57
H 0.51 -1.93 -1.85
H -2.06 -1.47 -0.46
H 2.02 1.15 -0.70
H 1.42 2.25 0.53
H 2.41 0.88 1.00
H -2.06 0.41 2.90

Product (Å), -133 kJ/mol from the start
C 0.29 -0.86 -1.73
C -0.22 -0.33 -0.44
N -1.46 -0.51 -0.04
C -1.59 0.15 1.23
C -0.30 0.77 1.61
C 0.51 0.43 0.54
C 1.96 0.76 0.36
N -2.73 0.11 1.81
H 0.65 -0.03 -2.34
H -0.47 -1.42 -2.28
H 1.15 -1.51 -1.54
H -2.20 -0.99 -0.53
H 2.14 1.29 -0.58
H 2.28 1.38 1.18
H 2.58 -0.14 0.35
H -2.64 0.63 2.68

Bond lengths, start to saddle to product (Å; atoms in order): C5–N8 1.48, 1.77, 2.53